Easiest reactions found, calculated (electronic energies, gas phase; closed-shell steps only)

reaction, reaction energy, barrier (kcal/mol)
C/C=C1\OCCP1>>CCC1=PCCO1  -5 ± 1  60 ± 1
C/C=C1\OCCP1>>CC=C=PCCO  22 ± 1  66 ± 1
C/C=C1\OCCP1>>C=CPC(=O)CC  4 ± 1  72 ± 2